Computed reactions, easiest found (gas phase, electronic energies; products apart)

CC/C(C)=C(\F)NS
* CCC(C)(S)C(=N)F, barrier 40.0 ± 2.1 kcal/mol, ΔE -20.8 ± 0.6 kcal/mol  ([1,3] shift of a group)
* C=C(CC)C(=N)F.S, barrier 42.9 ± 2.1 kcal/mol, ΔE -4.9 ± 0.6 kcal/mol  (loss of hydrogen sulfide)
* CCC(C)/C(F)=[NH+]/[S-], barrier 48.8 ± 0.6 kcal/mol, ΔE 0.4 ± 0.6 kcal/mol  ([1,4] hydrogen shift)
* CCC(C)=C=NS.F, barrier 55.0 ± 0.6 kcal/mol, ΔE 15.8 ± 0.6 kcal/mol  (loss of hydrogen fluoride)
* CCC(C)/C(F)=N/S, barrier 60.4 ± 0.6 kcal/mol, ΔE -13.8 ± 0.6 kcal/mol  ([1,3] hydrogen shift)


N=C1CC=C1OOCl
* N=C1CC(Cl)/C1=[O+]\[O-], barrier 22.5 ± 0.8 kcal/mol, ΔE -15.1 ± 0.6 kcal/mol  ([1,4] shift of a group)
* C=CC(=C=N)OOCl, barrier 36.7 ± 0.6 kcal/mol, ΔE 6.5 ± 0.6 kcal/mol  (ring opening)


C=COC(C)(CC)OC
* C=C(CC)OC.CC=O, barrier 45.7 ± 0.4 kcal/mol, ΔE 9.2 ± 0.4 kcal/mol  (loss of acetaldehyde)
* C=COC(=C)CC.CO, barrier 70.2 ± 0.4 kcal/mol, ΔE 22.9 ± 0.4 kcal/mol  (loss of methanol)
* CCC(C)=O.CCC=O, barrier 79.5 ± 0.4 kcal/mol, ΔE -12.4 ± 0.4 kcal/mol


CC#CC(O)(F)C=C=NC
* CC#CC(=O)C=C=NC.F, barrier 31.1 ± 0.7 kcal/mol, ΔE -0.4 ± 0.7 kcal/mol  (loss of hydrogen fluoride)
* CC#C/C(O)=C\C(F)=N\C, barrier 35.5 ± 0.7 kcal/mol, ΔE -17.3 ± 0.7 kcal/mol  ([1,3] shift of a group)
* C#CNC.CC#CC(=O)F, barrier 43.7 ± 0.7 kcal/mol, ΔE 20.5 ± 0.7 kcal/mol
* C=C=NC.CC#CC(=O)F, barrier 54.3 ± 0.7 kcal/mol, ΔE 4.6 ± 0.7 kcal/mol
* C#CC.CN=C=CC(=O)F, barrier 67.5 ± 0.7 kcal/mol, ΔE -2.7 ± 0.7 kcal/mol